Calculated reactions, lowest barriers found (electronic energies, gas phase; from a machine-learned potential)

Start: CC(N=O)B1C[SiH2]CO1

| product | reaction energy (kcal/mol) | barrier (kcal/mol) | kind |
|---|---|---|---|
| C/C=N\OB1C[SiH2]CO1 | -41.3 ± 0.6 | 27.5 ± 0.7 | [1,3] shift of a group |
| C/C(=N/O)B1C[SiH2]CO1 | -16.2 ± 0.6 | 46.6 ± 0.6 | [1,3] hydrogen shift |
| CC([NH+]=O)B1C[SiH-]CO1 | 33.4 ± 2.1 | 52.2 ± 2.1 | [1,5] hydrogen shift |
| CC(N=O)[BH-]1C[SiH2]C=[O+]1 | 41.3 ± 0.6 | 65.4 ± 0.7 | hydrogen shift |